Calculated relative energies of isomers, kcal/mol (electronic energies, gas phase; best shapes found; machine-learned potential, ±0.6 kcal/mol)

isomer,energy
C=C1N[C@@H](C)[C@H](F)[C@@H]1O,0.0
C[C@H](N)[C@H](F)C=C=CO,29.9
C#C[C@@H](O)[C@@H](F)[C@H](C)N,31.4

---

isomer,energy
C[C@@H]1C=C[C@H](Cl)[C@]1(C)N,0.0
CC/C=C\C(Cl)C(C)=N,13.4
C[C@@H]1[C@H]2C[C@H](Cl)[C@]1(C)N2,13.7
CC(=N)C(C)C/C=C/Cl,13.8
C[C@@H]1C[C@@H]2N[C@@]1(C)[C@H]2Cl,16.4

---

isomer,energy
C=CC([Se]C)c1ccc(Cl)cc1,0.0
C=C[C@@H]1[Se]C[C@H]2C=C(Cl)CC=C21,13.1
C=C/C([Se]C)=C1/C=CC(Cl)=CC1,27.0

---

isomer,energy
CC12CC(C1)[O+]=S2(C)=O,0.0
[CH2+]/C=C(\C)CS(C)(=O)=O,4.4
[CH2+][C@@H]1C[C@@]1(C)S(C)(=O)=O,22.2

---

isomer,energy
CC(C)(C)OC=S,0.0
CC(C)(O)CC=S,2.8
CC1(C)CC(S)O1,9.5

---

isomer,energy
C[C@@H]1[C@H](O)CS[C@]1(C)Br,0.0
CCC(C)(Br)SCC=O,12.2
CS[C@](C)(Br)[C@H](C)C=O,12.6